Calculated barriers (gas phase, electronic energies; from a machine-learned potential)

# C[C@H](S)[C@]1(N)C=NC1
  C=N/C=C(/N)C(C)S   activation energy 28.2 ± 0.6 kcal/mol  (ring opening)
  C[C@@H]1S[C@@H]2NC[C@@]21N   activation energy 36.8 ± 0.6 kcal/mol
  C=CS.NC1=CNC1   activation energy 59.9 ± 0.6 kcal/mol
  C#N.C=C(N)C(C)S   activation energy 61.8 ± 2.1 kcal/mol  (retro-[2+2] cycloaddition)
  [C-]#[N+]C[C@H](N)[C@H](C)S   activation energy 71.8 ± 0.6 kcal/mol